[R]CN=C=S with phosphaethene (addition): computed barriers for 5 substituents R (electronic energies, gas phase; relative to separate molecules; closed-shell steps only; lowest routes found; machine-learned potential, ±3 kJ/mol)

R = bromo: C=P.S=C=NCBr → C=P/C(S)=N\CBr

barrier, kJ/mol
C=P.S=C=NCBr → C=P/C(S)=N\CBr: 113
C=P.S=C=NCCc1ccccc1 → C=P/C(S)=N\CCc1ccccc1: 236
C=P.COC(=O)CN=C=S → C=P/C(S)=N\CC(=O)OC: 238
C=P.NCCN=C=S → C=P/C(S)=N\CCN: 244
C=P.COCCN=C=S → C=P/C(S)=N\CCOC: 244